Lowest calculated barriers found (gas phase, electronic energies; products apart; ±0.6 kcal/mol)

**CC(N)(O)C(=N)OCP**
- CC(=O)C(=N)OCP.N: reaction energy 10 kcal/mol, activation energy 41 kcal/mol
- CC1(N)N=C1OCP.O: reaction energy 44 kcal/mol, activation energy 57 kcal/mol
- CC(=N)C(=N)OCP.O: reaction energy 13 kcal/mol, activation energy 59 kcal/mol
- C=P.CC(N)(O)C(=N)O: reaction energy 13 kcal/mol, activation energy 61 kcal/mol
- CC(N)(O)C#N.OCP: reaction energy 18 kcal/mol, activation energy 70 kcal/mol
- C.N=C(OCP)C(N)=O: reaction energy -3 kcal/mol, activation energy 80 kcal/mol